Calculated reactions, lowest barriers found (gas phase, no zero-point energy; relative to separate molecules; products apart, ions in contact; from a machine-learned potential)

O=C(O)CCCl.[CH2-][S+](C)C

| product | barrier (kcal/mol) | reaction energy (kcal/mol) | kind |
|---|---|---|---|
| C[S+](C)C.O=C([O-])CCCl | -13.7 ± 0.7 | -26.2 ± 0.7 | hydrogen transfer between molecules |
| C[S+](C)C.[O-]/C(O)=C\CCl | 14.4 ± 0.7 | -1.3 ± 0.7 | hydrogen transfer between molecules |
| C[S+](C)C.[O-]/C(O)=C/CCl | 22.1 ± 0.7 | +0.3 ± 0.7 | hydrogen transfer between molecules |

* * *

ClC1=CC=NCNN1

| product | barrier (kcal/mol) | reaction energy (kcal/mol) | kind |
|---|---|---|---|
| ClC1C=CN=CNN1 | 38.5 ± 0.6 | -0.2 ± 0.6 | [1,5] hydrogen shift |
| N=C/N=C\CC(=N)Cl | 48.4 ± 0.6 | -16.2 ± 0.6 |  |
| N=C(Cl)C1C=NCN1 | 53.3 ± 2.1 | -24.2 ± 0.6 | [1,3] shift of a group |
| C1=CC=NCNN=1.Cl | 61.6 ± 0.6 | +48.2 ± 0.6 | loss of hydrogen chloride |
| ClC1C=C[N-]C[NH+]=N1 | 66.9 ± 0.6 | +54.2 ± 2.1 | [1,2] hydrogen shift |
| ClC1=C[C]NCNN1 | 85.3 ± 0.6 | +35.4 ± 0.6 | [1,2] hydrogen shift |

* * *

C=C[C@H]1CC[C@]1(C)OP

| product | barrier (kcal/mol) | reaction energy (kcal/mol) | kind |
|---|---|---|---|
| C=C(CC/C=C\C)OP | 48.1 ± 0.7 | -3.0 ± 0.6 |  |
| C[C@H]1PO[C@@]2(C)CC[C@H]12 | 50.5 ± 2.1 | -2.7 ± 0.6 |  |
| C=C(CC/C=C/C)OP | 51.5 ± 0.6 | -4.1 ± 0.6 |  |
| C=CC1CCC1=C.OP | 64.5 ± 0.6 | +21.6 ± 0.6 |  |

* * *

CSC1(ON)C=NOO1

| product | barrier (kcal/mol) | reaction energy (kcal/mol) | kind |
|---|---|---|---|
| C#[N+][O-].CSC(=O)ON | 5.5 ± 0.6 | -34.6 ± 0.7 | retro-[3+2] cycloaddition |

* * *

F[C@]12CCS[C@H]1N2

| product | barrier (kcal/mol) | reaction energy (kcal/mol) | kind |
|---|---|---|---|
| N=C1CCSC1F | 45.5 ± 0.5 | -13.3 ± 0.5 |  |
| FC1(CCS)C=N1 | 63.8 ± 0.5 | +22.0 ± 0.5 |  |
| C1CC2=NC2S1.F | 68.7 ± 0.5 | +35.3 ± 0.5 | loss of hydrogen fluoride |
| FC1CCSC=N1 | 72.6 ± 0.5 | -16.8 ± 0.5 |  |
| C1=C2NC2SC1.F | 83.7 ± 0.5 | +55.6 ± 0.5 | loss of hydrogen fluoride |
| C=C[C@]1(F)N[C@@H]1S | 83.8 ± 0.6 | +19.6 ± 0.5 |  |

* * *

C=C1NC12CO2.N=C(Cl)CCl

| product | barrier (kcal/mol) | reaction energy (kcal/mol) | kind |
|---|---|---|---|
| N[C@](Cl)(CCl)CC1=N[C@]12CO2 | 20.8 ± 0.8 | -29.0 ± 0.8 | addition |
| C[C@]1(N/C(Cl)=C\Cl)N[C@@]12CO2 | 37.3 ± 0.8 | -26.8 ± 0.8 | addition |